Easiest reactions found, calculated (gas phase, electronic energies; products apart; closed-shell steps only; machine-learned potential)

Reactions of CCC=C=CN(O)SC
* CC/C=C(O)/C=N/SC, barrier 39.8 ± 2.1 kcal/mol, ΔE = -65.2 ± 0.6 kcal/mol  ([1,3] shift of a group)
* CCC=C=CN=O.CS, barrier 54.5 ± 0.6 kcal/mol, ΔE = +13.2 ± 0.6 kcal/mol  (loss of methanethiol)

---

Reactions of C1C[C@H]([C@H]2CO2)N=N1
* CC(=O)C1CCN=N1, barrier 63.6 ± 2.1 kcal/mol, ΔE = -29.3 ± 0.6 kcal/mol
* C1C[C-](C2CO2)[NH+]=N1, barrier 66.1 ± 0.6 kcal/mol, ΔE = +20.5 ± 0.6 kcal/mol  ([1,2] hydrogen shift)
* O=CCN1CCC=N1, barrier 68.7 ± 0.8 kcal/mol, ΔE = -19.9 ± 0.6 kcal/mol
* OC[C@H]1[C@H]2CN=N[C@@H]12, barrier 71.5 ± 0.6 kcal/mol, ΔE = -4.4 ± 0.6 kcal/mol
* C1=NN=CC1.C1CO1, barrier 76.0 ± 0.6 kcal/mol, ΔE = +19.1 ± 0.6 kcal/mol

---

Reactions of c1ccc(CC2CCN=N2)cc1
* C=C1C=CC=CC1N1CCC=N1, barrier 66.6 ± 0.8 kcal/mol, ΔE = +33.8 ± 0.8 kcal/mol  ([3,3] sigmatropic shift)
* c1ccc(C[C-]2CCN=[NH+]2)cc1, barrier 68.0 ± 0.8 kcal/mol, ΔE = +23.2 ± 0.8 kcal/mol  ([1,2] hydrogen shift)